Calculated reaction energies (gas phase, no zero-point energy; relative to separate molecules; products apart, ions in contact; closed-shell steps only; from a machine-learned potential, ±0.6 kcal/mol)

reaction, reaction energy (kcal/mol)
O=C1C=CC([O-])(F)C(Cl)=C1>>O=C1C(Cl)=CC([O-])=CC1F,+5
O=C1C=CC([O-])(F)C(Cl)=C1>>O=C1C=CC(=O)C(F)=C1.[Cl-],-13
O=C1C=CC([O-])(F)C(Cl)=C1>>O=C1C=CC([O-])(F)C=C1Cl,+1
O=C1C=CC([O-])(F)C(Cl)=C1>>O=C1C=CC(=O)C(Cl)=C1.[F-],+13
N=C(N)SC(=O)CO>>N#CN.OCC(O)=S,+21
N=C(N)SC(=O)CO>>N=C=N.OCC(O)=S,+24
N=C(N)SC(=O)CO>>N=C=N.O=C(S)CO,+20
N=C(N)SC(=O)CO>>N#CN.O=C(S)CO,+17
CC(C)[C@H]1C[C@H](N)O1>>C=CN.CC(C)C=O,+11
CC(C)[C@H]1C[C@H](N)O1>>C=CC(C)C.NC=O,-3
CC(C)[C@H]1C[C@H](N)O1>>CC(C)=CCC(N)O,-6
C=CP(CCl)C(C)(C)CC>>C/C=P/CCl.CC=C(C)C,+22
C=CP(CCl)C(C)(C)CC>>C/C=P/CCl.C=C(C)CC,+23
C=CP(CCl)C(C)(C)CC>>CC1CCP(CCl)C1(C)C,-22
CC(N)N=O.S=c1ocno1>>C/C(N)=N/OC1(S)OC=NO1,-29
CC(N)N=O.S=c1ocno1>>C/C(N)=N/OC1NOC(=S)O1,-33
CC(N)N=O.S=c1ocno1>>C[C@H](N=O)N[C@]1(S)OC=NO1,-3
CC(N)N=O.S=c1ocno1>>C/C(N)=N\OC1(S)OC=NO1,-26
CC(N)N=O.S=c1ocno1>>C[C@H](N=O)N[C@H]1NOC(=S)O1,-4
C/C=C1\COC1(O)F>>C/C=C(\CO)C(=O)F,-23
C/C=C1\COC1(O)F>>C=O.CC=C=C(O)F,+41
C[C@]1(C(=O)F)C=C[C@@H]1S>>C/C(=C\C=C\S)C(=O)F,-15
C[C@]1(C(=O)F)C=C[C@@H]1S>>C/C(=C/C=C\S)C(=O)F,-13
C[C@]1(C(=O)F)C=C[C@@H]1S>>CC(/C=C\C=S)=C(\O)F,+7
C[C@]1(C(=O)F)C=C[C@@H]1S>>C[C@]1(C(=O)F)C[C@@H]2S[C@@H]21,-5
C[C@]1(C(=O)F)C=C[C@@H]1S>>C[C@@]12C(S)=C[C@@H]1[C@@]2(O)F,+36
C[C@]1(C(=O)F)C=C[C@@H]1S>>C[C@@]12C(S)=C[C@@H]1O[C@H]2F,+27
C[C@]1(C(=O)F)C=C[C@@H]1S>>C[C@]1(F)C(=O)C=C[C@@H]1S,-14
C=CC1(C)OC1=C=C=S>>C=CC1(C)C(=O)C1=C=S,-10
BOC1(O)C(=C\N)/C1=N\C>>BOC(=O)/C([C]NC)=C\N,-33
C=C(O)C(F)CCO>>C[C@]1(O)OCC[C@H]1F,-16
C=C(O)C(F)CCO>>C[C@]1(O)OCC[C@@H]1F,-18
C=C(O)C(F)CCO>>CC(=O)C(F)CCO,-10
C=C(O)C(F)CCO>>O[C@H]1COCC[C@H]1F,-10
C=C(O)C(F)CCO>>C#CC(F)CCO.O,+32
C=C(O)C(F)CCO>>C=C(O)C(C)F.C=O,+18
CCC(Cl)(Br)C(=O)Cl>>CCC(Cl)(Cl)C(=O)Br,+1
CCC(Cl)(Br)C(=O)Cl>>Br.C/C=C(/Cl)C(=O)Cl,+16
CCC(Cl)(Br)C(=O)Cl>>C/C=C(\Br)C(=O)Cl.Cl,+11
CCC(Cl)(Br)C(=O)Cl>>C/C=C(/Br)C(=O)Cl.Cl,+14
CCC(Cl)(Br)C(=O)Cl>>C=C.O/C(Cl)=C(/Cl)Br,+45
CCC(Cl)(Br)C(=O)Cl>>CCO/C(Cl)=C(/Cl)Br,+28
C[C@H]1CC[C@H](CN)S1>>C=C1CCC(C)S1.N,+12
C[C@H]1CC[C@H](CN)S1>>C=CCCC(S)CN,+21
C[C@H]1CC[C@H](CN)S1>>C[C@H]1CC[C@@H](S)CN1,+2
C[C@H]1CC[C@H](CN)S1>>C/C=C/CC(S)CN,+19
C[C@H]1CC[C@H](CN)S1>>CC(S)C/C=C/CN,+20
C[C@H]1CC[C@H](CN)S1>>CC(S)CC/C=C/N,+16